FC1C=CCC1 with 5 partners: lowest computed barriers found (electronic energies, gas phase; relative to the pair in contact; products in contact; ±0.5 kcal/mol)

barrier and reaction energy in kcal/mol
fluoride → C1=CCC=C1.F.[F-]   13.3   2.1
ammonium → C1=CCC[CH+]1.F.N   11.3   10.3
cyanomethanide → N#CCC1C=CCC1.[F-]   9.7   -20.1
chloride → ClC1C=CCC1.[F-]   33.9   27.0
hydroxide → FC1C=[C-]CC1.O   7.3   5.5